Loss of hydrogen fluoride: 15 computed examples (gas phase, electronic energies; products apart; closed-shell steps only; ±0.03 eV)

reaction energy, barrier in eV
C[C@H]1NC=CO[C@@](F)(S)O1>>CC1NC=COC(=S)O1.F  0.33  1.46
NC(F)C(O)O>>F.N[C@H]1O[C@@H]1O  1.36  1.51
C=NCNC(F)CC=O>>C=NC/N=C/CC=O.F  0.67  2.04
CC[SiH2]C(C)(N)F>>CC/[SiH]=C(/C)N.F  1.54  2.23
CO/C(F)=N/O>>COC#[N+][O-].F  1.90  2.25
OC1(F)CCCC1>>F.OC1=CCCC1  0.81  2.25
CC#CC(O)(F)C(C)C>>C=C=C=C(O)C(C)C.F  1.10  2.65
CCO[C@H](S)C[C@H](C)F>>C=CCC(S)OCC.F  0.76  2.67
CCO[C@H](S)C[C@H](C)F>>C/C=C\C(S)OCC.F  0.73  2.72
NC(=C=O)C(=O)CC(F)F>>F.NC(=C=O)C(=O)/C=C/F  0.87  2.84
OC1=NCCC(F)(F)O1>>F.OC1=NCC=C(F)O1  1.22  3.00
CC1=NC(F)C=N1>>C=C1N=CC=N1.F  0.37  3.24
C/C=C(\F)C(Cl)Cl>>CC=C=C(Cl)Cl.F  1.18  3.40
N=C1CC(=O)C1(Br)CF>>F.N=C1C=C(Br)C(=O)C1  -0.76  3.51
F[C@]12CS[C@H](C1)C(Br)=N2>>BrC1=NC2=CSC1C2.F  3.21  4.28